Calculated barriers (electronic energies, gas phase; from a machine-learned potential, ±0.03 eV)

reaction, barrier (eV)
C=CNC(=S)NC(C)(C)C>>C/C=[NH+]\C([S-])=N\C(C)(C)C  1.61
C=CNC(=S)NC(C)(C)C>>C=C/N=C(\[S-])[NH2+]C(C)(C)C  1.81
C=CNC(=S)NC(C)(C)C>>C=C[NH2+]/C([S-])=N/C(C)(C)C  2.03
C=CNC(=S)NC(C)(C)C>>C=C(C)C.C=CNC(=N)S  2.56